[1,5] shift of a group, calculated reaction energy and barrier (electronic energies, gas phase; closed-shell steps only)

(reaction energy, barrier; kJ/mol)
- CP(C)C(Cl)CCC[O-] → CP(C)OCCC[CH-]Cl: +56 ± 3, 96 ± 3
- C=C(C)C(Cl)CCC[O-] → C=C(C)OCCC[CH-]Cl: +126 ± 3, 165 ± 3
- B[C@@]1(C#N)C[C@H](O)N[C@@H]1C → C[C@@H](/[NH+]=C\O)[C@@]1(C#N)[BH2-]C1: +113 ± 3, 187 ± 3
- FC1=CC/1=N\C[SiH3] → C=NC1=C(F)C1[SiH3]: +9 ± 2, 197 ± 2
- C=C(C)C1=C(SCC)OCO1 → CCSC(=O)C1=C(C)CCO1: -106 ± 3, 222 ± 9
- C=C(C)/N=C(/CC#N)SC → CC/C(C)=N\C(=S)CC#N: -41 ± 3, 254 ± 3
- CC1=CCC(O)C(F)=C1 → CC1=CC(F)=CCC1O: -4 ± 3, 263 ± 3
- C=C(SC)C1=CN=CC1 → C=C=C1C=NC(SC)C1: +61 ± 3, 279 ± 3
- C=C/C=C(\SC)C(S)=C=O → CSC(=C=C=O)/C=C/CS: +36 ± 3, 329 ± 9
- [O-]CCCC(Cl)Cc1ccccc1 → Cl[CH-]CCCOCc1ccccc1: +172 ± 4, 378 ± 4